Computed reactant, transition state and product (gas phase, electronic energies; from a machine-learned potential, ±1.8 kJ/mol)

OCC1CO1.[C-]#N → N#CCC([O-])CO

Reactant (Å):
C -1.2 -0.4 0.6
O -1.7 0.6 -0.4
C -0.5 -0.2 -0.6
C 0.8 0.6 -0.7
O 0.8 1.5 -1.8
H -0.8 0.0 1.5
H -1.9 -1.2 0.7
H -0.6 -0.9 -1.4
H 0.9 1.2 0.3
H 1.6 -0.1 -0.7
H -0.0 2.0 -1.7
C 1.4 -1.2 2.3
N 1.6 -1.8 1.3

Transition state (Å), 53 kJ/mol above it:
C -0.9 -0.4 0.7
O -1.5 0.9 -0.4
C -0.4 0.1 -0.6
C 0.9 0.8 -0.7
O 0.7 1.9 -1.6
H -0.6 0.2 1.6
H -1.7 -1.1 0.8
H -0.5 -0.7 -1.4
H 1.1 1.2 0.3
H 1.7 0.2 -1.0
H -0.2 2.2 -1.4
C 0.4 -2.1 1.4
N 1.2 -2.9 1.7

Product (Å), at -130 kJ/mol:
C -0.6 -0.7 0.9
O -1.5 1.0 -0.6
C -0.5 0.1 -0.5
C 0.9 0.8 -0.6
O 0.8 1.8 -1.5
H -0.6 0.1 1.7
H -1.6 -1.1 0.9
H -0.5 -0.7 -1.3
H 1.1 1.2 0.4
H 1.7 0.1 -0.9
H -0.2 2.0 -1.4
C 0.3 -1.7 1.1
N 1.1 -2.5 1.2

Changing bonds at start, saddle and product (Å; atoms numbered as listed): C1-O2 1.45, 1.80, 2.39; C1-C12 3.30, 2.25, 1.46


FCC1CO1 → [CH2-]/[O+]=C\CF (ring opening)

Reactant (Å):
C 0.1 -0.0 -0.5
O 0.5 1.3 -0.4
C 1.3 0.3 0.2
C -1.2 -0.4 0.2
F -2.3 -0.0 -0.5
H 0.2 -0.5 -1.5
H 1.2 0.3 1.3
H 2.2 0.1 -0.2
H -1.2 -1.5 0.4
H -1.2 0.1 1.2

Transition state (Å), 238 kJ/mol above it:
C -0.1 0.1 -0.8
O 0.6 1.1 -0.4
C 1.3 0.5 0.7
C -1.1 -0.6 -0.0
F -2.3 -0.4 -0.5
H -0.1 0.0 -1.9
H 1.4 1.1 1.6
H 1.9 -0.3 0.5
H -0.9 -1.7 0.0
H -1.0 -0.2 1.0

Product (Å), at 194 kJ/mol:
C -0.3 0.4 -0.8
O 0.7 1.0 -0.2
C 1.3 0.6 0.9
C -0.9 -0.8 -0.2
F -2.0 -1.2 -0.9
H -0.8 0.9 -1.7
H 2.1 1.2 1.2
H 1.0 -0.4 1.3
H -0.2 -1.6 -0.2
H -1.2 -0.5 0.8

Bond lengths, start to saddle to product (Å; atoms in order): C1-C3 1.46, 2.09, 2.34